Calculated reactions and barriers (electronic energies, gas phase; reactants and products apart; closed-shell steps only; from a machine-learned potential)

reactant: C[N:1]1[C@H:2]([Cl:3])[C@:4]1(N)O
product: C/[N:1]=[CH:2]/[C:4](N)(O)[Cl:3]
bonds: broken N1–C4, C2–Cl3; formed Cl3–C4
reaction energy: -19.2 ± 0.5 kcal/mol
barrier: 18.3 ± 0.5 kcal/mol

reactant: CN1[C@H:1](Cl)[C@@:2]1(O)[NH2:3]
product: CN([CH2:1]Cl)[C:2](O)=[NH:3]
bonds: broken C1–C2, N3–H4; formed C1–H4
reaction energy: -27.5 ± 0.5 kcal/mol
barrier: 42.4 ± 0.5 kcal/mol

reactant: C[N:1]1[C@H](Cl)[C@@:2]1(O)[NH2:3]
product: C[NH:1]C(Cl)[C:2](O)=[NH:3]
bonds: broken N1–C2, N3–H4; formed N1–H4
reaction energy: -23.8 ± 0.5 kcal/mol
barrier: 54.1 ± 0.5 kcal/mol

reactant: C/C(CN)=N\[N:1]1[CH2:2][CH2:3]1
product: C/C(CN)=N\[N:1]=[CH:3]\[CH3:2]
bonds: broken N1–C2, C3–H4; formed C2–H4
reaction energy: -23.4 ± 0.6 kcal/mol
barrier: 51.4 ± 2.1 kcal/mol

reactant: NC/C(=N/[N:2]1C[CH2:3]1)[CH3:1]
product: NCC(/N=[N:2]/C[CH3:3])=[CH2:1]
bonds: broken C1–H4, N2–C3; formed C3–H4
reaction energy: -10.8 ± 0.6 kcal/mol
barrier: 57.6 ± 0.6 kcal/mol

reactant: CC1CCC(=[O:3])C1=[C:2]=[CH2:1]
product: CC1CCc2c1[cH:2][cH:1][o:3]2
bonds: broken C1–H4; formed C1–O3, C2–H4
reaction energy: -16.2 ± 0.4 kcal/mol
barrier: 54.3 ± 0.4 kcal/mol

reactant: C=[C:1]=C1C(=[O:2])CCC1C
product: C=[C:1]1C2=C(CCC2C)[O:2]1
bonds: formed C1–O2
reaction energy: 35.0 ± 0.4 kcal/mol
barrier: 55.9 ± 0.4 kcal/mol

reactant: O=C1CC[CH:3]([CH3:4])[C:2]1=C=[CH2:1]
product: O=C(CC[CH:3]=[CH2:4])[C:2]#C[CH3:1]
bonds: broken C2–C3, C4–H5; formed C1–H5
reaction energy: 20.8 ± 0.4 kcal/mol
barrier: 57.4 ± 0.4 kcal/mol

reactant: C=C=C1C(=[O:1])[CH2:2]CC1C
product: C=C=C1C([OH:1])=[CH:2]CC1C
bonds: broken C2–H3; formed O1–H3
reaction energy: 8.9 ± 0.4 kcal/mol
barrier: 75.6 ± 0.4 kcal/mol

reactant: CO/C(C=[CH2:1])=N/C(O)=[CH2:2]
product: COC1=C[CH2:1][CH2:2]C(O)=N1
bonds: formed C1–C2
reaction energy: -21.5 ± 0.6 kcal/mol
barrier: 28.6 ± 0.6 kcal/mol

reactant: CO/C(=N/C(=[CH2:3])[OH:4])[CH:2]=[CH2:1]
product: COC1=NC(=[O:4])[CH2:3][CH:2]1[CH3:1]
bonds: broken O4–H5; formed C1–H5, C2–C3
reaction energy: -37.3 ± 0.6 kcal/mol
barrier: 47.2 ± 0.6 kcal/mol

reactant: O=C(O)N(Cl)[NH2:1].O=[CH:4][C:3](Br)=C=[O:2]
product: Br[C:3]#C[OH:2].O=C(O)N(Cl)[NH:1][CH:4]=O
bonds: broken N1–H5, C3–C4; formed N1–C4, H5–O2
reaction energy: 29.6 ± 0.8 kcal/mol
barrier: 53.2 ± 0.9 kcal/mol

reactant: NN(Cl)C(=O)[OH:1].O=[CH:4][C:3](Br)=C=[O:2]
product: Br[C:3]#C[OH:2].NN(Cl)C(=O)[O:1][CH:4]=O
bonds: broken O1–H5, C3–C4; formed O1–C4, H5–O2
reaction energy: 41.9 ± 0.8 kcal/mol
barrier: 71.5 ± 0.9 kcal/mol

reactant: C[C:1]#C[S:2][CH:3](N)C=[NH:4]
product: C[C:1](=C=[S:2])[NH:4]/C=[CH:3]\N
bonds: broken S2–C3; formed C1–N4
reaction energy: -3.0 ± 0.6 kcal/mol
barrier: 25.8 ± 0.6 kcal/mol

reactant: C[C:1]#C[S:2][CH:3](C=N)[NH2:4]
product: C[CH:1]=C=[S:2].N=C[CH:3]=[NH:4]
bonds: broken S2–C3, N4–H5; formed C1–H5
reaction energy: 10.9 ± 0.6 kcal/mol
barrier: 31.5 ± 0.6 kcal/mol

reactant: C[C:1]#C[S:2][CH:3](N)[CH:4]=[NH:5]
product: C[C:1](=C=[S:2])[C@H:4]1[C@@H:3](N)[NH:5]1
bonds: broken S2–C3; formed C1–C4, C3–N5
reaction energy: 2.8 ± 0.6 kcal/mol
barrier: 47.7 ± 0.6 kcal/mol